Easiest computed reactions found for C=C/C=C/CF, by partner (electronic energies, gas phase; relative to separate molecules; machine-learned potential, ±0.7 kcal/mol)

barrier and reaction energy in kcal/mol
dimethylborane → CB(C)CC/C=C/CF   4   -30
nitrone → CN1CCC(/C=C/CF)O1   12   -28
hydroxyborane → C=CCC(BO)CF   18   -28
hydrogen bromide → C/C=C\C(Br)CF   19   -18
1,3-butadiene → C=C[C@H]1CC=CC[C@@H]1CF   22   -40
2-methoxybutadiene → C=C(OC)[C@H]1CC=C[C@@H](CF)C1   23   -42
N,N-dimethylvinylamine → CN(C)[C@H]1CCC=C[C@@H]1CF   28   -30
pyridine → C=C[C@H]1[C@H](CF)[C@H]2C=C[C@@H]1N=C2   30   -3
silane → FCC/C=C\C[SiH3]   33   -28
dimethylamine → C=CCC(CF)N(C)C   46   -15